Computed reactions and their energies (electronic energies, gas phase; reactants and products apart; machine-learned potential, ±0.6 kcal/mol)

reaction, reaction energy (kcal/mol)
C/C=N/C#CBr.CCC#CC#N>>CCC1=C(C#N)C(C)N=C=C1Br,-41.1
C/C=N/C#CBr.CCC#CC#N>>CCC#CC1=NC(C)N=C=C1Br,-5.9
C/C=N/C#CBr.CCC#CC#N>>C=CN(C#CBr)C(=N)C#CCC,-5.2
C=C1[C@H]2[C@@]1(Cl)[C@]2(C)N>>CC(=N)C1(Cl)C=C1C,-14.6
CN1CCC[C@@H](CCl)[C@]1(C)Cl>>C=C1C(CCl)CCCN1C.Cl,+20.7
CN1CCC[C@@H](CCl)[C@]1(C)Cl>>C=C1CCCN(C)C1(C)Cl.Cl,+17.9
CN1CCC[C@@H](CCl)[C@]1(C)Cl>>C=C(Cl)C(CCl)CCCNC,+26.7
CN1CCC[C@@H](CCl)[C@]1(C)Cl>>C/N=C\CC[C@@H](CCl)[C@H](C)Cl,+20.5
CN1CCC[C@@H](CCl)[C@]1(C)Cl>>C=C(Cl)N(C)CCCCCCl,+25.8
N[C@@H]1C(O)=C[C@@]1(Cl)C=S>>N/C=C(O)/C=C(\Cl)C=S,-16.2
N[C@@H]1C(O)=C[C@@]1(Cl)C=S>>Cl.NC1C(=O)C=C1C=S,+7.0
N[C@@H]1C(O)=C[C@@]1(Cl)C=S>>Cl.NC1C(=C=S)C=C1O,+21.2
N[C@@H]1C(O)=C[C@@]1(Cl)C=S>>NC1=C(O)[C@H]2[C@@H](S)[C@@]12Cl,+20.7
C1=C[C@@H]2C[C@@H](CO2)NC1>>O=CC1CC=CCCN1,-3.0
C1=C[C@@H]2C[C@@H](CO2)NC1>>OCC1CC=CC=CN1,-6.1
C1=C[C@@H]2C[C@@H](CO2)NC1>>NC/C=C\C1CC=CO1,+7.9
C1=C[C@@H]2C[C@@H](CO2)NC1>>CC1/C=C\CN/C=C\O1,+11.4
C1=C[C@@H]2C[C@@H](CO2)NC1>>CC1/C=C\C/N=C\CO1,+14.1
C1=C[C@@H]2C[C@@H](CO2)NC1>>C=C[C@@H]1C[C@H](N=C)CO1,+11.1
C=C(Cl)C1C=N1.COC=N>>COC1N=CC=C(Cl)CN1,-44.5
C=C(Cl)C1C=N1.COC=N>>C=C(Cl)C1=N[C@@H]1[C@H](N)OC,-16.6
C=C(Cl)C1C=N1.COC=N>>COC(N)C/C(Cl)=C1C=N/1,-1.0
C=C(Cl)C1C=N1.COC=N>>COCNC/C(Cl)=C1C=N/1,+8.0
C=C(Cl)C1C=N1.COC=N>>CO/C=N/C[C@@H](Cl)[C@H]1C=N1,-19.4
C=C(Cl)C1C=N1.COC=N>>CO/C=N/[C@@](C)(Cl)[C@H]1C=N1,-23.3
CC/C=C(/N)C(Br)=C=S>>C/C=C\C(N)=C(\Br)C=S,-15.6
CC/C=C(/N)C(Br)=C=S>>Br.C/C=C/C(N)=C=C=S,+10.3
CC/C=C(/N)C(Br)=C=S>>NC1=CCC[C@@H]2S[C@]12Br,-25.6
CC/C=C(/N)C(Br)=C=S>>C=C/C(N)=C(/Br)C(C)=S,-13.8
N#CCN=C1CC1>>C=C(C)/N=C\C#N,-19.3
N#CCN=C1CC1>>C=C.[C-]#[N+]CC#N,+12.7
N#CCN=C1CC1>>N#CCNC1=CC1,+16.1